Isomers, calculated energies in kcal/mol (gas phase, electronic energies; best shapes found; ±0.6 kcal/mol)

| isomer | energy |
|---|---|
| BN(O[SiH3])/C(C)=C/C | 0.0 |
| BN(O)/C(C)=C(\C)[SiH3] | 22.3 |
| BN(O)C(=C)C(C)[SiH3] | 24.0 |
| BN1O[C@@]1(C)[C@@H](C)[SiH3] | 32.7 |